Easiest reactions found, calculated (gas phase, electronic energies; products apart; closed-shell steps only; machine-learned potential, ±2 kJ/mol)

Reactions of C[C@]1(N)O[C@H](C(=O)O)S1

| product | barrier (kJ/mol) | reaction energy (kJ/mol) | kind |
|---|---|---|---|
| CC(N)=O.O=C(O)C=S | 73 | -11 | retro-[2+2] cycloaddition |
| CC(N)=S.O=CC(=O)O | 104 | 9 | retro-[2+2] cycloaddition |

* * *

Reactions of CB1N=C(P)C(ON)=NO1

| product | barrier (kJ/mol) | reaction energy (kJ/mol) | kind |
|---|---|---|---|
| CB1NC(=P)C(ON)=NO1 | 173 | -61 | [1,3] hydrogen shift |
| CB1N=CC(ONP)=NO1 | 315 | 4 |  |
| CB(N=C=P)O/N=C/ON | 319 | 35 |  |

* * *

Reactions of CCC/C(N)=C(/S)Cl

| product | barrier (kJ/mol) | reaction energy (kJ/mol) | kind |
|---|---|---|---|
| CCCC(N)(Cl)C=S | 159 | 1 |  |
| CCCC(N)=C=S.Cl | 241 | 105 | loss of hydrogen chloride |
| CCCC(=N)C(S)Cl | 258 | 7 | [1,3] hydrogen shift |
| C=C.C=C(N)C(S)Cl | 259 | 123 | loss of ethylene |

* * *

Reactions of C=C1N=CNC1(C)O

| product | barrier (kJ/mol) | reaction energy (kJ/mol) | kind |
|---|---|---|---|
| C=C1N=CN=C1C.O | 216 | 43 | loss of water |
| C=c1nc[nH]c1=C.O | 253 | 59 | loss of water |
| CC1(O)C/C1=N/C=N | 256 | 187 | [1,5] shift of a group |
| CC1=NC=NC1(C)O | 356 | -4 | [1,5] hydrogen shift |